Addition, calculated (electronic energies, gas phase; relative to separate molecules; machine-learned potential, ±0.8 kcal/mol)

barrier, reaction energy in kcal/mol
NC1C=C(O)C1.S=C1NS1>>N[C@H]1C[C@@H](O)[C@@H]1N1SC1=S  47.9  -25.9
CO/C=C1/[C]O1.O=C=C1CC1O>>CO/C=C1\O[C@H]1[C@@H]1C(=C=O)[C@@H]1O  23.0  -64.7
C1=NCNON1.C=CCPCC>>CCPCCCC1N=CNON1  38.4  -24.0
C=C=C=CSS.N[SiH2]NC=O>>CC#C[C@H](SS)[Si@H](N)NC=O  40.3  -43.0
C/C=N\C=N\C.CCN(C)[SiH3]>>C/C=N\CN(C)[SiH2]N(C)CC  41.3  -36.5
C=COC=O.NS[C@H]1C[C@@H]1N>>C=CO[C@@H](O)N[C@H]1C[C@@H]1SN  36.8  -5.7